Loss of hydrogen bromide, calculated (gas phase, electronic energies; products apart; closed-shell steps only; ±0.02 eV)

barrier, reaction energy in eV
CC(C)(Br)C1=CC1 → Br.CC(C)=C1C=C1: 1.89, 1.20
C[C@H](Br)C(C)(C)[C@@H](C)N → Br.C=CC(C)(C)C(C)N: 2.17, 0.96
F[C@@H]1C=NC[C@@]1(Br)CCl → Br.FC1C=NC=C1CCl: 2.67, 0.89
F[C@@H]1CC[C@@H](Br)S1 → Br.FC1CC=CS1: 1.93, 0.84
CC(C)(Br)C1=CC1 → Br.C=C(C)C1=CC1: 1.91, 0.79
CC(=C(O)O)C(C)(Cl)Br → Br.C/C(Cl)=C(\C)C(=O)O: 0.38, -0.16
F[C@@H]1C=NC[C@@]1(Br)CCl → Br.FC1C=NC/C1=C/Cl: 2.67, 0.87
CC(Br)C1(N)NN1 → Br.C=CC1(N)NN1: 2.40, 1.05
CCC(NO)C(=O)Br → Br.CCC(=C=O)NO: 1.82, 1.55
CCC(C)(N)Br → Br.C=C(N)CC: 3.29, 1.03